Isomers, calculated energies in kcal/mol (electronic energies, gas phase; best shapes found; machine-learned potential)

| isomer | energy |
|---|---|
| COC(C(C)=S)C(C)(C)N | 0.0 |
| CO[C@@]1(C(C)(C)N)S[C@@H]1C | 0.0 |
| COC(C)(C=S)C(C)(C)N | 4.4 ± 0.7 |
| CO/C(=C(/C)S)C(C)(C)N | 5.7 ± 0.7 |
| C=CC(S)(OC)C(C)(C)N | 6.2 ± 0.7 |

---

| isomer | energy |
|---|---|
| CNN1CCNC1C | 0.0 |
| CNN1CCNCC1 | 0.7 ± 0.6 |
| C=CN(CCN)NC | 12.5 ± 0.6 |

---

| isomer | energy |
|---|---|
| N#C/C=N\C(N)=O | 0.0 |
| C=NC(=O)NC#N | 8.9 ± 0.5 |
| N#CCN1NC1=O | 50.3 ± 0.5 |
| N#CCN=C=NO | 63.9 ± 0.5 |
| N#CC/N=C1\NO1 | 70.6 ± 0.5 |

---

| isomer | energy |
|---|---|
| C=C/C=C/C=C | 0.0 |
| C=C/C=C\C=C | 1.4 ± 0.2 |
| C=CC1C=CC1 | 16.4 ± 0.2 |
| C1=C[C@H]2CC[C@@H]12 | 21.6 ± 0.2 |
| C1[C@H]2C[C@H]3[C@@H]1[C@@H]23 | 27.8 ± 0.2 |
| C[C@H]1[C@H]2C=C[C@@H]12 | 32.7 ± 0.3 |

---

| isomer | energy |
|---|---|
| CCCC(S)OC | 0.0 |
| CCC(CS)OC | 0.7 ± 0.5 |
| COCC(C)CS | 1.4 ± 0.5 |

---

| isomer | energy |
|---|---|
| CC1COC(Br)=NC1=O | 0.0 |
| C=C/C(=N\C(=O)Br)OC | 11.1 ± 0.6 |
| COC1=NC(Br)OC=C1 | 13.3 ± 0.6 |
| COC1=CCOC(Br)=N1 | 27.2 ± 0.6 |
| CO[C@@]12C=CO[C@]1(Br)N2 | 50.0 ± 0.7 |

---

| isomer | energy |
|---|---|
| COC1=CCN[C@@H](C)[C@@H]1C | 0.0 |
| C/C=N/CC/C(=C\C)OC | 15.8 ± 0.7 |
| C/C=C(C)/C(=C\CN)OC | 16.3 ± 0.7 |

---

| isomer | energy |
|---|---|
| CC(=N)/N=C\F | 0.0 |
| CC1(CF)N=N1 | 34.7 ± 0.4 |
| C=C1NNC1F | 43.1 ± 0.4 |
| C[C@@]12NN1[C@@H]2F | 58.5 ± 0.4 |
| CC1=[NH+][N-]C1F | 66.7 ± 0.5 |
| CC12[NH2+]N1[C-]2F | 113.8 ± 0.4 |

---

| isomer | energy |
|---|---|
| C=C=CC(=S)ON | 0.0 |
| CC#CC(=S)ON | 0.8 ± 0.5 |
| C=C=C=C(S)ON | 24.6 ± 0.5 |

---

| isomer | energy |
|---|---|
| N#CC(=C=O)CC(=O)Cl | 0.0 |
| C=C(C#N)C(=O)C(=O)Cl | 4.3 ± 0.6 |
| N#CC(=C=O)/C=C(\O)Cl | 14.0 ± 0.6 |
| N#CC1=CC(O)(Cl)C1=O | 17.8 ± 0.6 |
| N#CC1(Cl)C=C(O)C1=O | 17.9 ± 0.6 |
| N#C[C@@H]1C(=O)[C@@]2(Cl)O[C@@H]12 | 39.0 ± 0.6 |